Computed reactant, transition state and product (electronic energies, gas phase; ±0.5 kcal/mol)

SC1=CCOC=C1 → C=C/C(S)=C\C=O (ring opening)

13
reactant, positions in Å
S 0.571 2.658 -0.351
C 0.143 0.967 -0.130
C -0.044 0.065 -1.106
C -0.459 -1.311 -0.682
O 0.228 -1.732 0.506
C 0.208 -0.807 1.489
C 0.092 0.512 1.254
H 0.376 2.690 -1.672
H 0.069 0.300 -2.154
H -1.535 -1.349 -0.467
H -0.224 -2.057 -1.435
H 0.364 -1.232 2.468
H 0.097 1.207 2.078

13
transition state, 21 kcal/mol above the reactant
S 0.479 2.621 -0.306
C 0.031 0.937 -0.107
C -0.003 0.036 -1.176
C -0.611 -1.179 -0.905
O 0.238 -1.871 0.704
C 0.295 -0.881 1.473
C -0.084 0.457 1.204
H 0.215 2.685 -1.616
H 0.591 0.200 -2.063
H -1.510 -1.175 -0.304
H -0.495 -2.015 -1.578
H 0.780 -1.052 2.438
H -0.042 1.148 2.033

13
product, 6 kcal/mol relative to the reactant
S 0.302 2.550 -0.339
C 0.157 0.820 -0.021
C 0.119 -0.035 -1.213
C -0.693 -1.081 -1.377
O 0.007 -1.953 1.292
C 0.303 -0.907 1.830
C 0.177 0.449 1.280
H -0.149 2.507 -1.597
H 0.770 0.276 -2.022
H -1.371 -1.402 -0.604
H -0.681 -1.633 -2.306
H 0.714 -0.916 2.855
H 0.228 1.235 2.024

Bond lengths, start to saddle to product (Å; atoms in order): C4-O5 1.44, 1.95, 2.90


CC1=CC1COCO → C[C@]12C[C@H]1COCO2

18
reactant, positions in Å
C 0.738 0.964 1.990
C 0.051 -0.195 1.391
C -1.001 -0.935 1.223
C 0.227 -1.369 0.477
C 0.320 -1.236 -1.035
O -0.784 -0.538 -1.595
C -0.490 0.730 -2.085
O -0.158 1.650 -1.075
H 0.068 1.534 2.630
H 1.588 0.628 2.586
H 1.122 1.613 1.204
H -2.034 -1.148 1.423
H 0.787 -2.229 0.843
H 0.317 -2.235 -1.474
H 1.253 -0.743 -1.323
H -1.380 1.044 -2.629
H 0.376 0.710 -2.749
H -0.891 1.659 -0.455

18
transition state, 46 kcal/mol above the reactant
C 0.946 1.065 1.569
C -0.019 0.243 0.796
C -1.136 -0.608 1.054
C 0.051 -1.139 0.267
C 0.008 -1.438 -1.218
O -0.706 -0.460 -1.976
C -0.305 0.824 -1.699
O -0.712 1.216 -0.374
H 0.434 1.863 2.102
H 1.426 0.414 2.300
H 1.721 1.499 0.938
H -1.376 -0.969 2.043
H 0.804 -1.753 0.764
H -0.501 -2.379 -1.414
H 1.030 -1.499 -1.610
H -0.798 1.489 -2.401
H 0.783 0.946 -1.729
H -1.540 0.589 -0.061

18
product, -35 kcal/mol relative to the reactant
C 0.817 1.078 1.607
C -0.065 0.437 0.580
C -1.094 -0.578 0.976
C 0.117 -1.003 0.179
C -0.024 -1.364 -1.277
O -0.693 -0.342 -2.002
C -0.120 0.898 -1.710
O -0.456 1.342 -0.426
H 0.298 1.914 2.074
H 1.088 0.361 2.380
H 1.730 1.454 1.145
H -1.151 -0.874 2.014
H 0.886 -1.549 0.709
H -0.611 -2.270 -1.414
H 0.969 -1.521 -1.712
H -0.526 1.623 -2.406
H 0.973 0.826 -1.809
H -2.029 -0.526 0.441

Bond lengths, start to saddle to product (Å; atoms in order): O8-H18 0.96, 1.08, 2.59; C2-O8 3.09, 1.67, 1.41; C3-H18 3.09, 1.68, 1.08